Computed reactions, easiest found (electronic energies, gas phase; products apart; from a machine-learned potential, ±0.5 kcal/mol)

product, barrier, reaction energy (kcal/mol)

Reactions of CC(=O)OOCc1ccc(C(F)(F)F)cc1
CC(=O)O.O=Cc1ccc(C(F)(F)F)cc1	35	-58  (loss of acetic acid)

---

Reactions of CC(=O)OOCC(C)C
CC(=O)O.CC(C)C=O	35	-55  (loss of acetic acid)
CC(=O)OCOC(C)C	62	-55
C=C(O)OOCC(C)C	74	24  ([1,3] hydrogen shift)

---

Reactions of CC#CCC(=O)OOC
C=O.CC#CCC(=O)O	36	-50  (loss of formaldehyde)

---

Reactions of CC(=O)OOCCO
CC(=O)O.O=CCO	37	-55  (loss of acetic acid)